Isomers, calculated energies in kcal/mol (gas phase, electronic energies; best shapes found; ±0.6 kcal/mol)

NC(=O)C1CCN=N1  0.0
N=C(O)C1CCN=N1  13.3
N/C(O)=C1/CCN=N1  17.6
N[C@@]1(O)[C@@H]2CC=NN21  35.9

CCN1C(=O)CCC1C  0.0
CCOC1=NC(C)CC1  18.4
CC/N=C/CCC(C)=O  27.9
C=NC(C)CCC(C)=O  29.5
CCN1C(O)=CCC1C  29.6
C/C=C/C/C(O)=N/CC  32.2
C=CCC/C(O)=N/CC  34.2
CC[NH+]1C([O-])=CCC1C  40.1

O=CNNCO  0.0
NNCOC=O  1.3
OC1NNCO1  5.7

CCC(C)/N=C(\O)C=N  0.0
CCC(C)N1NCC1=O  18.1
CCC(C)NNC=C=O  42.5
CCC(C)N1NC=C1O  48.8
CCC(C)[N+]1=C(O)C[N-]1  62.9

CC(C)C[SiH](N)F  0.0
CC(CN)C[SiH2]F  33.9
CC(CF)C[SiH2]N  57.6
CC([CH-][SiH2][NH3+])CF  111.1

CSC(F)=C=C(C)C  0.0
CSC1(C)C/C1=C/F  4.8
CSC(C)(C)C#CF  17.6